Calculated barriers for different R in [R]CC(C)OC(C)=O (loss of acetaldehyde) (electronic energies, gas phase; products apart; closed-shell steps only; lowest routes found; from a machine-learned potential)

R = cyanomethyl: CC(=O)OC(C)CCC#N → CC(=O)CCC#N.CC=O

R,barrier / kcal/mol,reaction energy / kcal/mol
methylthio,92.0 ± 0.6,+26.8 ± 0.6
aminomethyl,92.9 ± 0.6,+24.7 ± 0.6
methoxy,93.3 ± 0.4,+27.6 ± 0.4
trifluoromethyl,93.5 ± 0.8,+28.6 ± 0.8
cyanomethyl,97.6 ± 0.7,+26.9 ± 0.7